Calculated reactions, lowest barriers found (gas phase, no zero-point energy; products apart)

Reactant: C[C@](O)(S)[C@H]1PN1O
Product: CC(=S)C1PN1O.O
Barrier: 37.8 ± 0.6 kcal/mol
Reaction energy: 10.1 ± 0.6 kcal/mol

Reactant: C[C@](O)(S)[C@H]1PN1O
Product: C[C@]1(O)S[C@@H]1N=P.O
Barrier: 43.5 ± 0.6 kcal/mol
Reaction energy: -24.2 ± 0.6 kcal/mol

Reactant: C[C@](O)(S)[C@H]1PN1O
Product: CC(=O)C1PN1O.S
Barrier: 44.9 ± 0.6 kcal/mol
Reaction energy: 8.0 ± 0.6 kcal/mol

Reactant: C[C@](O)(S)[C@H]1PN1O
Product: CC(O)(S)/C(P)=N\O
Barrier: 45.1 ± 0.6 kcal/mol
Reaction energy: -8.2 ± 0.6 kcal/mol

Reactant: C[C@](O)(S)[C@H]1PN1O
Product: CC(O)(S)/C=N/PO
Barrier: 52.7 ± 2.1 kcal/mol
Reaction energy: -63.8 ± 0.6 kcal/mol